Loss of acetic acid, calculated (gas phase, electronic energies; products apart, ions in contact; from a machine-learned potential, ±0.6 kcal/mol)

barrier, reaction energy in kcal/mol
- CC(=O)O[S+](C)CBr → C/[S+]=C\Br.CC(=O)O: 37.7, -4.4
- CC(=O)OC(=N)OCO → CC(=O)O.N#COCO: 36.7, 21.8
- CSC(P)OC(C)=O → CC(=O)O.CSC=P: 42.8, 8.4
- CC(=O)O[S+](C)CBr → C=[S+]CBr.CC(=O)O: 38.0, 3.2